Computed reactions, easiest found (electronic energies, gas phase; products apart)

reaction, barrier, reaction energy (kcal/mol)
O/C=C/C1C=NC1 -> C=N/C=C/C=C/O | 29.2 ± 0.5 | -11.1 ± 0.5
O/C=C/C1C=NC1 -> C=N/C=C\C=C\O | 39.4 ± 0.5 | -11.6 ± 0.5
O/C=C/C1C=NC1 -> C#N.C=C/C=C/O | 66.5 ± 2.1 | -4.8 ± 0.5
O/C=C/C1C=NC1 -> O[C@@H]1C[C@@H]2C=N[C@H]12 | 72.6 ± 0.6 | 5.3 ± 0.5
O/C=C/C1C=NC1 -> O=C[C@@H]1[C@H]2CN[C@@H]12 | 76.4 ± 0.6 | 4.3 ± 0.5